Calculated reaction energies (gas phase, electronic energies; products apart, ions in contact; closed-shell steps only; from a machine-learned potential, ±3 kJ/mol)

N=C1C(=O)C1C=S
* N=C(C#[O+])/C=C/[S-], ΔE -45 kJ/mol  (ring opening)
* [NH+]#CC(=O)/C=C\[S-], ΔE -25 kJ/mol  (ring opening)


CCC(Br)(CC)CNC
* CCC1(CC)C[NH+]1C.[Br-], ΔE +141 kJ/mol  (loss of bromide)
* C.CCC1(Br)CCNC1, ΔE +15 kJ/mol  (loss of methane)
* C=NC.CCC(Br)CC, ΔE +87 kJ/mol


CC[C@@H]1COC[C@@H](C(C)C)C1
* C=C(CC)CC(CO)C(C)C, ΔE +52 kJ/mol
* CC[C@H](C=O)C[C@@H](C)C(C)C, ΔE +4 kJ/mol
* CCC(C)COCC=C(C)C, ΔE +77 kJ/mol


O=C(CS)C(O)(Br)CBr
* Br.O=C(CS)C(=O)CBr, ΔE +62 kJ/mol  (loss of hydrogen bromide)
* Br.O=C(CS)/C(O)=C\Br, ΔE +89 kJ/mol  (loss of hydrogen bromide)
* O[C@](Br)(CBr)[C@]1(O)CS1, ΔE +38 kJ/mol
* O/C(=C\S)C(O)(Br)CBr, ΔE +33 kJ/mol  ([1,3] hydrogen shift)
* O/C(=C/S)C(O)(Br)CBr, ΔE +53 kJ/mol  ([1,3] hydrogen shift)
* O=C1CS1.OC(Br)CBr, ΔE +119 kJ/mol
* CBr.O=C(Br)C(=O)CS, ΔE +70 kJ/mol  (loss of bromomethane)
* C=S.O=CC(O)(Br)CBr, ΔE +142 kJ/mol


CC(C)C1=C(N)CC1C=O
* C=C(N)/C(=C\C=O)C(C)C, ΔE -21 kJ/mol  (ring opening)
* CC(C)[C@@]12C(N)=C[C@@H]1[C@@H]2O, ΔE +120 kJ/mol
* CC(C)[C@@]12OC[C@@H]1C=C2N, ΔE +86 kJ/mol
* C.C/C=C1\C(=N)CC1C=O, ΔE +71 kJ/mol  (loss of methane)
* CC(C)C(=C=N)C(C)C=O, ΔE +13 kJ/mol


CC1=NCN1O
* C=N/C(C)=N/O, ΔE -57 kJ/mol  (ring opening)
* C=NO.CC#N, ΔE -48 kJ/mol  (retro-[2+2] cycloaddition)
* CC12NCN1O2, ΔE +33 kJ/mol
* C=C1NCN1O, ΔE +39 kJ/mol  ([1,3] hydrogen shift)